Loss of propene, calculated reaction energy (gas phase, no zero-point energy; products apart; closed-shell steps only; ±3 kJ/mol)

reaction energy in kJ/mol
C=CC[C@](N)(O)[C@@H](C)F → C=CC.CC(F)C(N)=O: -5
C=CCC(C)(N)BN → C=C(N)BN.C=CC: +72
C=C=C(CCC)SCO → C=CC.CC#CSCO: +102
C#CC(C)(C#N)C(C)C → C#CC(C)=C=N.C=CC: +198
C=C[N+](C)(C)[BH2-]C → BN(C)C.C=CC: -37
C/C=C/C(N)(CC)SC → C=CC.CCC(=N)SC: +61